Partners for O=C(Cl)CBr: lowest calculated barriers found (electronic energies, gas phase; reactants and products apart; machine-learned potential, ±2 kJ/mol)

| partner | products | barrier (kJ/mol) | reaction energy (kJ/mol) |
|---|---|---|---|
| hydroxyborane | OBOC(Cl)CBr | 71 | -202 |
| N,N-dimethylvinylamine | C[N+](C)=CCC([O-])(Cl)CBr | 73 | 33 |
| cyclopentadiene | Cl[C@@]1(CBr)O[C@@H]2C=C[C@H]1C2 | 88 | -30 |
| phenol | Cl.O=C(CBr)Oc1ccccc1 | 92 | -29 |
| water | Cl.O=C(O)CBr | 92 | -39 |
| hydrogen peroxide | Cl.O=C(CBr)OO | 96 | -53 |
| hydrogen bromide | Cl.O=C(Br)CBr | 102 | -6 |
| phosphaethene | O=C(CBr)CPCl | 105 | -171 |
| 1,3-butadiene | ClC1(CBr)CC=CCO1 | 118 | -94 |
| silane | O=CCBr.[SiH3]Cl | 155 | -112 |